Lowest calculated barriers found (gas phase, electronic energies; products apart; closed-shell steps only; ±0.7 kcal/mol)

product, barrier, reaction energy (kcal/mol)

**CC1(CO)CCC(=N)CO1**
CC(=N)CCC(C)(O)C=O	91.0	-2.7
CCC1(C)COC(=N)CO1	100.5	0.3
COC(C)(CO)CCC#N	102.2	5.3
C=O.CC1CCC(=N)CO1	103.1	21.1  (loss of formaldehyde)
CCC(C)(CO)OCC#N	103.5	7.1

**CCN(CN)CF**
C=N.C=NCC.F	38.7	34.6
C=N.CCNCF	61.9	19.8
C=C.NCNCF	76.7	21.0  (loss of ethylene)
CC[NH+]([CH-]F)CN	89.9	60.3  ([1,2] hydrogen shift)